Computed reactant, transition state and product (gas phase, electronic energies; from a machine-learned potential, ±0.7 kcal/mol)

NC1CC(Cl)=NSC1(F)F → FC1(F)C=CC(Cl)=NS1.N (loss of ammonia)

Start (Å)
N 1.346 -0.062 1.076
C 0.324 -0.703 0.279
C 0.347 -0.174 -1.148
C -0.150 1.238 -1.233
Cl 0.427 2.118 -2.617
N -0.933 1.855 -0.455
S -1.629 1.170 0.908
C -1.082 -0.555 0.844
F -1.934 -1.314 0.105
F -1.146 -1.036 2.110
H 1.341 -0.432 2.018
H 1.177 0.934 1.150
H 0.522 -1.776 0.258
H 1.368 -0.219 -1.520
H -0.276 -0.791 -1.799

Saddle point (Å), 54.1 kcal/mol above the start
N 1.262 -0.104 0.966
C 0.141 -0.765 0.197
C 0.390 -0.139 -1.152
C -0.252 1.111 -1.400
Cl 0.110 1.801 -2.965
N -0.975 1.866 -0.646
S -1.473 1.340 0.871
C -1.196 -0.438 0.821
F -2.147 -1.102 0.127
F -1.263 -0.894 2.105
H 1.792 -0.702 1.592
H 0.901 0.712 1.469
H 0.290 -1.842 0.200
H 1.579 0.194 -0.199
H 0.545 -0.786 -2.003

Product (Å), 11.7 kcal/mol from the start
N 2.069 -1.460 1.694
C 0.046 0.143 -0.387
C -0.167 0.503 -1.661
C -1.374 1.181 -2.084
Cl -1.506 1.495 -3.785
N -2.318 1.605 -1.343
S -2.333 1.400 0.297
C -0.948 0.310 0.697
F -1.414 -0.922 1.071
F -0.348 0.798 1.822
H 1.237 -1.702 2.217
H 2.563 -0.771 2.247
H 0.958 -0.351 -0.068
H 2.652 -2.286 1.672
H 0.584 0.309 -2.411

Changing bonds at start, saddle and product (Å; atoms numbered as listed): N1–C2 1.45, 1.51, 3.32; C3–H14 1.09, 1.56, 5.18; N1–H14 2.60, 1.24, 1.01